Lowest calculated barriers found (electronic energies, gas phase; reactants and products apart; closed-shell steps only; machine-learned potential)

B/C(=C\OCCl)SC=C

| product | barrier (kJ/mol) | reaction energy (kJ/mol) |
|---|---|---|
| ClCOC1CC2[S+]3[BH2-]C123 | 207 ± 9 | -7 ± 3 |
| C#C.ClCOCC1=[S+][BH2-]1 | 281 ± 3 | 163 ± 3 |

CC(=S)[C@H]1CN(C)[C@H]1F

| product | barrier (kJ/mol) | reaction energy (kJ/mol) |
|---|---|---|
| C=C(S)[C@H]1CN(C)[C@H]1F | 256 ± 3 | 18 ± 3 |

N/N=C\NO.O=C=C/C=N/O

| product | barrier (kJ/mol) | reaction energy (kJ/mol) |
|---|---|---|
| NN(/C=N\O)C(C=C=O)NO | 138 ± 3 | -40 ± 3 |